Calculated barriers for different R in [R]C1CC(=O)NC1=O ([1,3] shift of a group) (gas phase, no zero-point energy; closed-shell steps only; lowest routes found; machine-learned potential, ±0.7 kcal/mol)

R = bromo: O=C1CC(Br)C(=O)N1 → N=C1OC(=O)CC1Br

barrier relative to R = H, reaction energy (kcal/mol)
R = ethyl, -1.2, 18.0
R = bromo, -1.0, 17.7
R = H, 0.0, 18.2
R = trifluoromethoxy, 1.2, 18.4
R = acetoxy, 1.7, 18.6
R = tert-butyl, 3.2, 17.8
R = isopropyl, 4.5, 18.1
(R = H: 86.0 kcal/mol)